Easiest reactions found, calculated (gas phase, electronic energies; products apart; closed-shell steps only; machine-learned potential)

**CS(=O)(=O)CC(=O)C(=O)O**
→ CS(=O)(=O)CC1(O)OC1=O: ΔE 25.1 ± 0.7 kcal/mol   activation energy 40.0 ± 0.7 kcal/mol
→ CS1(=O)=CC(=O)C(O)(O)O1: ΔE 35.2 ± 0.7 kcal/mol   activation energy 49.6 ± 0.7 kcal/mol
→ CS(=O)(=O)/C=C(\O)C(=O)O: ΔE 2.2 ± 0.7 kcal/mol   activation energy 55.3 ± 0.7 kcal/mol
→ C=S(C)(=O)OC(=O)C(=O)O: ΔE 43.9 ± 0.7 kcal/mol   activation energy 58.1 ± 0.7 kcal/mol
→ C=S1(=O)CC(=O)C(O)(O)O1: ΔE 56.5 ± 0.7 kcal/mol   activation energy 59.1 ± 0.7 kcal/mol
→ CS(=O)(O)=CC(=O)C(=O)O: ΔE 34.5 ± 0.7 kcal/mol   activation energy 60.6 ± 0.7 kcal/mol
→ C=S(=O)(O)CC(=O)C(=O)O: ΔE 48.6 ± 0.7 kcal/mol   activation energy 65.9 ± 0.7 kcal/mol

---

**C#CCCC(=O)CCl**
→ C=C=COC(=C)CCl: ΔE 21.3 ± 0.6 kcal/mol   activation energy 51.3 ± 0.6 kcal/mol
→ C#CCC/C(O)=C\Cl: ΔE 9.6 ± 0.6 kcal/mol   activation energy 66.0 ± 0.6 kcal/mol
→ C#CC/C=C(\O)CCl: ΔE 8.6 ± 0.6 kcal/mol   activation energy 74.3 ± 0.6 kcal/mol
→ ClCC1CC=C=CO1: ΔE 26.2 ± 0.6 kcal/mol   activation energy 75.0 ± 0.6 kcal/mol
→ OC1(CCl)C=C=CC1: ΔE 40.0 ± 2.1 kcal/mol   activation energy 81.7 ± 2.1 kcal/mol
→ ClCC1=CCC=CO1: ΔE -19.1 ± 0.6 kcal/mol   activation energy 88.0 ± 0.6 kcal/mol

---

**Cc1ccc(C(=O)CS(C)=O)cc1**
→ [CH2-][S+](O)CC(=O)c1ccc(C)cc1: ΔE 29.7 ± 0.9 kcal/mol   activation energy 53.2 ± 0.9 kcal/mol
→ Cc1ccc(/C(O)=C/S(C)=O)cc1: ΔE 3.9 ± 0.9 kcal/mol   activation energy 63.6 ± 0.9 kcal/mol
→ [CH2-][S+](C)OC1C=C(C)C=CC1=C=O: ΔE 70.3 ± 0.9 kcal/mol   activation energy 77.2 ± 0.9 kcal/mol
→ CS(=O)C=C=O.Cc1ccccc1: ΔE 32.0 ± 0.9 kcal/mol   activation energy 90.7 ± 0.9 kcal/mol

---

**O=CCF**
→ O/C=C/F: ΔE 10.3 ± 0.3 kcal/mol   activation energy 71.0 ± 0.3 kcal/mol
→ FC1CO1: ΔE 15.5 ± 0.3 kcal/mol   activation energy 78.5 ± 0.3 kcal/mol
→ C=C=O.F: ΔE 6.0 ± 0.3 kcal/mol   activation energy 81.7 ± 0.5 kcal/mol

---

**O=C(CB(O)O)[N+](=O)[O-]**
→ C=C=O.O=NOB(O)O: ΔE 2.3 ± 0.6 kcal/mol   activation energy 13.2 ± 0.6 kcal/mol
→ O=NOC(=O)CB(O)O: ΔE -11.6 ± 0.6 kcal/mol   activation energy 29.4 ± 0.6 kcal/mol
→ O=C=CB(O)O.O=NO: ΔE 9.7 ± 0.6 kcal/mol   activation energy 33.8 ± 0.6 kcal/mol

---

**N#CCCC(=O)C(F)(F)F**
→ N#CC/C=C(\O)C(F)(F)F: ΔE 7.1 ± 0.7 kcal/mol   activation energy 77.2 ± 0.7 kcal/mol
→ O=C(N=C1CC1)C(F)(F)F: ΔE 37.7 ± 0.7 kcal/mol   activation energy 89.4 ± 0.7 kcal/mol
→ OC1(C(F)(F)F)CC=C=N1: ΔE 73.8 ± 2.1 kcal/mol   activation energy 90.7 ± 0.7 kcal/mol
→ N=C1CC1C(=O)C(F)(F)F: ΔE 37.1 ± 0.7 kcal/mol   activation energy 92.0 ± 0.7 kcal/mol
→ N=C=CCC(=O)C(F)(F)F: ΔE 26.6 ± 0.7 kcal/mol   activation energy 92.6 ± 0.7 kcal/mol
→ FC(F)F.N#CCC=C=O: ΔE 25.0 ± 0.7 kcal/mol   activation energy 95.8 ± 0.7 kcal/mol

---

**CC(C)CC(=O)C1CC1**
→ C=CCC(=O)CC(C)C: ΔE -2.0 ± 0.4 kcal/mol   activation energy 63.3 ± 2.0 kcal/mol
→ CC(C)/C=C(\O)C1CC1: ΔE 14.2 ± 0.4 kcal/mol   activation energy 73.2 ± 0.4 kcal/mol
→ C=C(C)C(=O)CC(C)C: ΔE -6.5 ± 0.4 kcal/mol   activation energy 77.2 ± 2.0 kcal/mol
→ C.C/C=C/C(=O)C1CC1: ΔE 19.1 ± 0.4 kcal/mol   activation energy 98.3 ± 0.4 kcal/mol
→ CC(C)C.O=C=C1CC1: ΔE 41.5 ± 0.4 kcal/mol   activation energy 105.8 ± 0.4 kcal/mol

---

**COC(=O)CC(=O)C(C)=O**
→ COC1=CC(=O)C(C)(O)O1: ΔE 10.1 ± 0.4 kcal/mol   activation energy 43.8 ± 0.4 kcal/mol
→ C=C1OC(O)(OC)CC1=O: ΔE 16.4 ± 0.4 kcal/mol   activation energy 53.0 ± 0.4 kcal/mol
→ CO/C(O)=C\C(=O)C(C)=O: ΔE 20.6 ± 0.4 kcal/mol   activation energy 61.4 ± 0.4 kcal/mol
→ CO/C(O)=C/C(=O)C(C)=O: ΔE 5.7 ± 0.4 kcal/mol   activation energy 61.6 ± 0.4 kcal/mol
→ COC(=O)/C=C(\O)C(C)=O: ΔE -3.2 ± 0.4 kcal/mol   activation energy 62.4 ± 0.4 kcal/mol
→ COC(=O)/C=C(/O)C(C)=O: ΔE 4.9 ± 0.4 kcal/mol   activation energy 66.1 ± 0.4 kcal/mol
→ CC(=O)C(=O)C=C=O.CO: ΔE 31.1 ± 0.4 kcal/mol   activation energy 67.1 ± 0.5 kcal/mol
→ C=C(O)C(=O)CC(=O)OC: ΔE 5.1 ± 0.4 kcal/mol   activation energy 71.7 ± 0.5 kcal/mol